Calculated relative energies of isomers, kcal/mol (gas phase, no zero-point energy; best shapes found; ±0.6 kcal/mol)

isomer,energy
CC1NC(=O)C=C1N,0.0
CC(N)C(=N)C=C=O,32.5
CC(N)C(N)=C=C=O,38.0
CC1NC(O)=C=C1N,52.9
C[C@H]1N[C@]1(N)C=C=O,53.5